Calculated reactions (gas phase, no zero-point energy; products apart; from a machine-learned potential)

CO/[N:4]=[C:3](\C)C(=[CH2:1])[NH2:2]>>CO[NH:4][C:3]1(C)C(=[NH:2])[CH2:1]1
broken N2-H5; formed C1-C3, N4-H5
ΔE = +159 ± 2 kJ/mol, Ea = 226 ± 2 kJ/mol

CO/N=C(\C)C(=[CH2:1])[NH2:2]>>CO/N=C(\C)C([CH3:1])=[NH:2]
broken N2-H3; formed C1-H3
ΔE = -15 ± 2 kJ/mol, Ea = 274 ± 2 kJ/mol

C=C(N)/C(=N/[O:2][CH3:3])[CH3:1]>>C=C(N)C(N=[O:2])=[CH2:1].[CH4:3]
broken C1-H4, O2-C3; formed C3-H4
ΔE = +133 ± 2 kJ/mol, Ea = 329 ± 9 kJ/mol